Isomers, calculated energies in kcal/mol (gas phase, electronic energies; best shapes found; machine-learned potential)

| isomer | energy |
|---|---|
| CN/C(N)=C\C(=O)CN | 0.0 |
| CNC(=N)/C=C(\O)CN | 2.4 ± 0.6 |
| C/N=C(N)/C=C(/O)CN | 11.1 ± 0.6 |
| CNC(N)=C=C(O)CN | 38.2 ± 0.6 |
| CNC([NH3+])=C=C([O-])CN | 71.1 ± 0.6 |
| C[NH2+]C([NH-])=C=C(O)CN | 74.4 ± 0.6 |

---

| isomer | energy |
|---|---|
| CC#CC1=CSSNC1C | 0.0 |
| CC#C/C(=C/SS)C(C)=N | 0.5 ± 0.7 |
| C=C=C=C1CSSNC1C | 10.7 ± 0.7 |
| C=CNSSC=C=C=CC | 27.1 ± 0.7 |
| CC#C/C(=C/[S-])C(C)[NH+]=S | 39.8 ± 2.1 |

---

| isomer | energy |
|---|---|
| COC1=C(C)C(C)=CC1 | 0.0 |
| C=CC(C)(C)C#COC | 46.7 ± 0.4 |
| CO[C]C1C=CC1(C)C | 80.3 ± 0.4 |

---

| isomer | energy |
|---|---|
| CO/C(Cc1ccc(C)cc1)=N/CN | 0.0 |
| COC1=NCN[C@@H]2C=C(C)C=C[C@H]2C1 | 20.6 ± 1.0 |
| CO[C@@]1(/N=C/N)C[C@@]12C=CC(C)=CC2 | 39.3 ± 1.0 |

---

| isomer | energy |
|---|---|
| CO[C@@]1(C)N=C[C@H](C)O1 | 0.0 |
| CO[C@@]1(C)N=C[C@@H](C)O1 | 0.1 ± 0.6 |
| CO/C(C)=N\CC(C)=O | 2.6 ± 0.6 |
| CO/C(C)=N\C=C(/C)O | 9.4 ± 0.6 |
| C=C(O)C/N=C(/C)OC | 12.5 ± 0.6 |

---

| isomer | energy |
|---|---|
| COC(=O)N(P)C=S | 0.0 |
| COC(=O)P/N=C\S | 9.8 ± 0.6 |
| COC(O)(P)N=C=S | 23.5 ± 0.6 |
| COC1(O)PN1C=S | 36.7 ± 0.6 |

---

| isomer | energy |
|---|---|
| CC1(C)CCCC1=N | 0.0 |
| C=CCC(=N)C(C)C | 19.3 ± 0.6 |
| C=CCC(N)=C(C)C | 22.0 ± 0.6 |
| C=C(C)[C@@]1(N)C[C@H]1C | 30.8 ± 0.6 |

---

| isomer | energy |
|---|---|
| C=C(C=N)C(C)(O)F | 0.0 |
| C[C@@](O)(F)[C@]1(C)C=N1 | 23.6 ± 0.6 |
| C[C@]1(F)O[C@@H]2N[C@@]21C | 29.4 ± 0.6 |

---

| isomer | energy |
|---|---|
| C/N=C(\C[N+](=O)[O-])OC | 0.0 |
| C/N=C(\CON=O)OC | 1.6 ± 0.6 |
| C=[N+]([O-])O/C(=N\C)OC | 18.4 ± 0.6 |

---

| isomer | energy |
|---|---|
| CCN(C)C(C)(C=N)C=O | 0.0 |
| CCN(C)/C(C)=C/C=[NH+]\[O-] | 28.9 ± 0.7 |
| CCN(C)[C@@]1(C)[C@@H]2NO[C@@H]21 | 68.2 ± 0.7 |